Lowest calculated barriers found (electronic energies, gas phase; relative to separate molecules; from a machine-learned potential, ±0.8 kcal/mol)

{"reactant": "CC(O)=C=NN.N#CCSCl", "reactions_kcal_mol": [{"product": "CC(=O)/C(=N\\N)C(=N)CSCl", "barrier": 10.2, "reaction_energy": -46.7, "type": "addition"}, {"product": "C/C(O)=C1/N=C(CSCl)[NH2+][N-]1", "barrier": 18.4, "reaction_energy": -2.3, "type": "[3+2] cycloaddition"}]}